Calculated reaction energies (electronic energies, gas phase; reactants and products apart; closed-shell steps only; ±0.6 kcal/mol)

reaction, reaction energy (kcal/mol)
N[C@@H]1N[C@@H]2OC[C@H]12>>C=O.NC1C=CN1  +18.6
N[C@@H]1N[C@@H]2OC[C@H]12>>C=CC(N)NC=O  -36.5
N[C@@H]1N[C@@H]2OC[C@H]12>>C1=N[C@@H]2OC[C@H]12.N  +20.5
N[C@@H]1N[C@@H]2OC[C@H]12>>N=C[C@H]1CO[C@H]1N  -13.7
O=C1N=CCO1.OCC1(Cl)CO1>>O[C@@]1(OC[C@@]2(Cl)CO2)N=CCO1  -0.4
O=C1N=CCO1.OCC1(Cl)CO1>>OC1=N[C@@H](OC[C@]2(Cl)CO2)CO1  -5.3
O=C1N=CCO1.OCC1(Cl)CO1>>O[C@@H]([C@]1(Cl)CO1)[C@]1(O)N=CCO1  -1.9
C=NSC1=C(C)CSC1>>C#N.CC1CSCC1=S  -1.2
C=NSC1=C(C)CSC1>>C=C1CSCC1=S.C=N  +17.3
C=NSC1=C(C)CSC1>>C=NSC(C=S)C(=C)C  +22.2
C=NSC1=C(C)CSC1>>C=NSC(=C)C(C)C=S  +21.7
C=NSC1=C(C)CSC1>>C=NS[C@@H]1[C@@H]2SC[C@]12C  +29.4
C[C@@H](Cl)[C@H]1CCO[C@@H]1C>>C=C[C@H]1CCO[C@@H]1C.Cl  +21.0
C[C@@H](Cl)[C@H]1CCO[C@@H]1C>>C/C=C1\CCOC1C.Cl  +18.6
C[C@@H](Cl)[C@H]1CCO[C@@H]1C>>C=C[C@H](CCO)[C@@H](C)Cl  +13.2
C[C@@H](Cl)[C@H]1CCO[C@@H]1C>>CC[C@H](CC=O)[C@@H](C)Cl  +0.9
CC/C(O[B-](F)(F)F)=[O+]/C(C)=O>>CC(=O)F.CCC(=O)OB(F)F  +15.8
CC/C(O[B-](F)(F)F)=[O+]/C(C)=O>>CCC(F)(OB(F)F)OC(C)=O  +10.9
BN[C@@H](C)[C@@H](O)CC>>CC[C@@H]1OBN[C@H]1C.[H][H]  -15.0
BN[C@@H](C)[C@@H](O)CC>>BNC(C)/C=C/C.O  +14.8
BN[C@@H](C)[C@@H](O)CC>>BNC(C)C=O.CC  +16.1
BN[C@@H](C)[C@@H](O)CC>>BN[C@H](O)[C@H](C)CC  -0.7